[R]N(Cl)C(=O)O (loss of carbon dioxide): computed barriers for 6 substituents R (electronic energies, gas phase; products apart; lowest routes found)

R = cyclopropyl: O=C(O)N(Cl)C1CC1 → ClNC1CC1.O=C=O

R,barrier / kcal/mol,reaction energy / kcal/mol
H,41.8 ± 0.3,-4.6 ± 0.3
propynyl,40.8 ± 0.6,-5.9 ± 0.6
cyanomethyl,42.2 ± 0.6,-4.7 ± 0.6
cyclopropyl,37.8 ± 0.6,-4.7 ± 0.6
4-(trifluoromethyl)phenyl,39.2 ± 1.1,-7.6 ± 1.1
isopropenyl,37.2 ± 0.6,-7.8 ± 0.6